Calculated reactions and barriers (gas phase, electronic energies; closed-shell steps only; ±3 kJ/mol)

reactant: [O-][N+:2]([C@H:1]1C[C@H]2CCC[C@@H]1C2)=[O:3]
product: O=[N:2][O:3][C@H:1]1C[C@H]2CCC[C@@H]1C2
bonds: broken C1-N2; formed C1-O3
barrier: 268 kJ/mol
reaction energy: 10 kJ/mol

reactant: O=[N+]([C@H:1]1C[C@H]2CCC[C@@H]1C2)[O-:2]
product: [O-]/[N+](=[C:1]1\C[C@H]2CCC[C@@H]1C2)[OH:2]
bonds: broken C1-H3; formed O2-H3
barrier: 278 kJ/mol
reaction energy: 40 kJ/mol


reactant: OCC[C@@H:3]1C[C@H]2CC[CH2:1][C@@H:2]1C2
product: OCC[CH2:3]CC1CC[CH:1]=[CH:2]C1
bonds: broken C1-H4, C2-C3; formed C3-H4
barrier: 471 kJ/mol
reaction energy: 60 kJ/mol